Calculated reactions (gas phase, no zero-point energy; ±0.5 kcal/mol)

CC(C)(N)N=C=O
→ CC(C)=N.N=C=O: barrier 31 kcal/mol  (loss of isocyanic acid)
→ C=C(C)N.N=C=O: barrier 35 kcal/mol  (loss of isocyanic acid)
→ C=C(C)N.N#CO: barrier 39 kcal/mol
→ CC(C)=NC(N)=O: barrier 44 kcal/mol  ([1,3] shift of a group)